CN(C)/C=C/O with 8 partners: lowest computed barriers found (electronic energies, gas phase; relative to separate molecules; ±3 kJ/mol)

| partner | products | barrier (kJ/mol) | reaction energy (kJ/mol) |
|---|---|---|---|
| acetic acid | CC(=O)OC(CO)N(C)C | 53 | -77 |
| nitrone | CN1C[C@@H](O)[C@H](N(C)C)O1 | 59 | -144 |
| formonitrile oxide | C=[N+]([O-])C(C=O)N(C)C | 88 | -110 |
| isoprene | CC1=CC[C@@H](O)[C@H](N(C)C)C1 | 94 | -171 |
| methanethiol | CSC(CO)N(C)C | 108 | -95 |
| furan | CN(C)[C@@H](C=O)[C@H]1CC=CO1 | 134 | -55 |
| phenol | CN(C)[C@@H](C=O)[C@H]1C=CC=C(O)C1 | 166 | 17 |
| methylamine | CNC(O)CN(C)C | 228 | -92 |